Calculated relative energies of isomers, kcal/mol (gas phase, no zero-point energy; best shapes found)

CC1(C)C=CC=CC1=O  0.0
CC(C)/C=C\C=C=C=O  43.7 ± 0.4
CC1(C)C=CC=C=C1O  54.1 ± 0.4
CC1(C)C#CC=CC1O  73.6 ± 0.4

O=C(CCO)N[N+](=O)[O-]  0.0
NC(=O)CCO[N+](=O)[O-]  0.2 ± 0.6
N=C(O)CCO[N+](=O)[O-]  12.3 ± 0.6
NC1(O[N+](=O)[O-])CCO1  30.6 ± 0.6
O=NOCCC(=O)[NH2+][O-]  47.0 ± 0.6

CCC(=S)[C@@](C)(F)[C@H](Cl)C=N  0.0
CCC(=S)[C@@](C)(F)[C@@H](Cl)C=N  1.3 ± 0.8
CC/C(SN/C=C/Cl)=C(\C)F  16.6 ± 0.8
CCC(=S=N/C=C/Cl)C(C)F  31.4 ± 0.8

CC1(N)C(=S)C/C1=N\O  0.0
C[C@@]1(N)/C(=N/O)[C@@H]2S[C@@H]21  2.0 ± 0.6
C/C(N)=C(/CC#[S+])[N-]O  37.3 ± 2.1
C[C@@]1([NH3+])[C@]2([S-])C[C@]12N=O  39.7 ± 0.6

NC(=O)CN(N)C=S  0.0
NC1CN(N)C(=S)O1  6.2 ± 0.6
N/C=C/N(N)C(=O)S  16.5 ± 0.6
N=CCN(N)C(O)=S  18.5 ± 0.6
CN(N)C(=S)OC=N  22.4 ± 0.6

CC=C=CC(C)NC=O  0.0
CC=C=C(C=O)C(C)N  10.3 ± 0.6
C=CC(=C=CC)C(N)O  19.1 ± 0.6
C=CNC(O)C#CCC  26.0 ± 0.6
CC=C=C1[C@H](C)N[C@@H]1O  26.2 ± 0.6
C/C=C/[C@]12[C@H](C)N1[C@@H]2O  29.3 ± 0.6

C=CC(=O)C(C)(C#N)CC  0.0
C=C=C(O)C(C)(C#N)CC  25.7 ± 0.7
CCC(C)=C=NCC=C=O  35.2 ± 0.7

CC1N=C(Cl)N=CO1  0.0
OC1CC=NC(Cl)=N1  3.5 ± 0.6
C=CN/C(Cl)=N\C=O  8.8 ± 0.6
N=C(Cl)/N=C\CC=O  13.2 ± 0.6
ClC1=N[C@@H]2C[C@H](N1)O2  15.7 ± 0.6

N#CNCCC=O  0.0
N=C=NCCC=O  2.5 ± 0.5
N#CN1CCC1O  10.3 ± 0.5

CC1BC[SiH2]OC1  0.0
CC1COB1C[SiH3]  7.6 ± 0.5
C=CCOBC[SiH3]  16.2 ± 0.5
CCCO/B=C\[SiH3]  28.8 ± 0.5
CC(BC[SiH3])C=O  36.5 ± 0.5